Calculated reactions, lowest barriers found (electronic energies, gas phase; products apart; closed-shell steps only; machine-learned potential, ±3 kJ/mol)

reaction, barrier, reaction energy (kJ/mol)
OB(O)CC#CC1CCC1>>C=C=C=C1CCC1.OBO  347  182